Calculated reactions (gas phase, no zero-point energy; relative to separate molecules; closed-shell steps only; from a machine-learned potential)

reaction, barrier (kcal/mol)
CCC(Cl)=C=C(S)CC(C)C >> CCC#CC(=S)CC(C)C.Cl  34 ± 1
CCC(Cl)=C=C(S)CC(C)C >> CC/C(Cl)=C/C(=S)CC(C)C  42 ± 1
CC1=C=C(S)C=C1 >> CC1=CC(=S)C=C1  15 ± 2
CC1=C=C(S)C=C1 >> C=C1C=CC(S)=C1  37 ± 2
N[C@@H]([SiH3])[C@H]1C=CCC1 >> C1=CCCC1.N=C[SiH3]  53 ± 1
N[C@@H]([SiH3])[C@H]1C=CCC1 >> C1=CCCC1.NC=[SiH2]  64 ± 1
C#C/C(N)=C/C.SC1=CCP1 >> C=C(/C(N)=C/C)C1CPC1=S  19 ± 1
C#C/C(N)=C/C.SC1=CCP1 >> C#C[C@@](N)(CC)[C@H]1CP=C1S  23 ± 2
C#C/C(N)=C/C.SC1=CCP1 >> C[C@@H]1C(N)=C=C[C@H]2CP[C@@]12S  24 ± 1
C#C/C(N)=C/C.SC1=CCP1 >> C/C=C(N)/C=C/C1CPC1=S  24 ± 1
C#C/C(N)=C/C.SC1=CCP1 >> C[C@@H]1C(N)=C=C[C@@H]2CP[C@@]21S  25 ± 1
C#C/C(N)=C/C.SC1=CCP1 >> C[C@@H]1C(N)=C=C[C@]2(S)PC[C@H]12  26 ± 1
C=C[C@@]1(C[C@@H](C)S)C[C@@H]1C >> C[C@@H]1C[C@@]2(C[C@@H]2C)[C@@H](C)S1  52 ± 1
C=C[C@@]1(C[C@@H](C)S)C[C@@H]1C >> C=C(C)/C(=C\C)CC(C)S  59 ± 2
C=C[C@@]1(C[C@@H](C)S)C[C@@H]1C >> C=C/C(=C/C(C)S)CCC  64 ± 2
C=C[C@@]1(C[C@@H](C)S)C[C@@H]1C >> C[C@@H]1C[C@]2(CCS1)C[C@@H]2C  74 ± 1
C=C[C@@]1(C[C@@H](C)S)C[C@@H]1C >> C=C[C@@]1(C)C[C@@H]1C.CC=S  80 ± 1
C=C[C@@]1(C[C@@H](C)S)C[C@@H]1C >> C.C=C[C@@]1(CC=S)C[C@@H]1C  84 ± 1
COC[O+](C)C(C)(C)C >> COC[O+](C)CC(C)C  31 ± 1
COC[O+](C)C(C)(C)C >> C=[O+]C.COC(C)(C)C  51 ± 1
COC[O+](C)C(C)(C)C >> C.COC(C)(C)/C=[O+]/C  113 ± 2
COC[O+](C)C(C)(C)C >> C.C=[O+]C.C=[O+][C-](C)C  114 ± 1
CNC(C)(N[SiH3])OON >> C/N=C(/C)N[SiH3].NOO  38 ± 1
CNC(C)(N[SiH3])OON >> C/C(=N\[SiH3])OON.CN  45 ± 1
BrC1CBSC1.NOC1(S)CO1 >> C[C@@](S)(ON)OB1C[C@@H](Br)CS1  37 ± 1
CCOC(=O)P >> CCOC(O)=P  51 ± 1
CCOC(=O)P >> C=C.O=C(O)P  53 ± 1
CCOC(=O)P >> CCOP.[C-]#[O+]  56 ± 1
CCOC(=O)P >> CCO.O=C=P  57 ± 1
C1=CNCN=1.CC(=N)C(N)=O >> C/C(=N\C1C=NCN1)C(N)=O  9 ± 2
CNC(O)=C=CNSC >> CNC(=O)/C=C\NSC  26 ± 1
CNC(O)=C=CNSC >> C/N=C(O)/C=C/NSC  36 ± 1
CNC(O)=C=CNSC >> CN.CSNC=C=C=O  37 ± 1
CNC(O)=C=CNSC >> C=S.CN/C(O)=C/C=N  38 ± 1
CNC(O)=C=CNSC >> CN/C(O)=C/C=N/SC  39 ± 1
CNC(O)=C=CNSC >> CNC#C/C=N/SC.O  45 ± 1
C/C(O)=C(\C)C(F)NO >> C/C(O)=C(C)/C=N/O.F  43 ± 1
C/C(O)=C(\C)C(F)NO >> C/C(O)=C(\C)C(=N)F.O  69 ± 1